Easiest reactions found, calculated (electronic energies, gas phase; products apart; closed-shell steps only)

reaction, reaction energy, barrier (eV)
CB1C(=O)CN1C -> CN1C[B-]1(C)C#[O+] | 0.90 ± 0.02 | 1.51 ± 0.02
CB1C(=O)CN1C -> C=[N+]1CC(=O)[BH-]1C | 1.14 ± 0.02 | 2.22 ± 0.02
CB1C(=O)CN1C -> C/B=N/C.C=C=O | 0.80 ± 0.02 | 2.58 ± 0.02
CB1C(=O)CN1C -> C=BN(C)CC=O | 1.26 ± 0.02 | 3.07 ± 0.03
CB1C(=O)CN1C -> C[BH-]1C(=O)C=[N+]1C | 1.09 ± 0.02 | 3.12 ± 0.02
CB1C(=O)CN1C -> CB1C(O)=CN1C | 1.36 ± 0.02 | 3.86 ± 0.02
CC/C(=C\Br)C(C)Br -> Br.C=C/C(=C/Br)CC | 0.82 ± 0.03 | 2.09 ± 0.02
CC/C(=C\Br)C(C)Br -> CC[C@@]1(CBr)C[C@@H]1Br | 0.34 ± 0.02 | 3.32 ± 0.09
CC/C(=C\Br)C(C)Br -> CC/C(=C/CBr)CBr | 0.00 ± 0.02 | 3.58 ± 0.09
CC/C(=C\Br)C(C)Br -> CC/C(Br)=C\C(C)Br | -0.04 ± 0.02 | 3.99 ± 0.03
CC(=O)C(N)(N)C(=O)F -> C[C@@]1(O)N[C@@]1(N)C(=O)F | 0.64 ± 0.03 | 2.63 ± 0.03
CC(=O)C(N)(N)C(=O)F -> CC(=O)[C@@]1(N)N[C@@]1(O)F | 1.08 ± 0.03 | 2.95 ± 0.03
CC(=O)C(N)(N)C(=O)F -> C=C1OC(O)(F)C1(N)N | 1.04 ± 0.03 | 3.04 ± 0.03
CC(=O)C(N)(N)C(=O)F -> C=C(O)C(N)(N)C(=O)F | 0.38 ± 0.03 | 3.11 ± 0.03